Loss of acetaldehyde, calculated (gas phase, electronic energies; products apart; closed-shell steps only; ±0.5 kcal/mol)

(barrier, reaction energy; kcal/mol)
CSSC(C)O → CC=O.C[SH]=S: 31, +37
C=COC(C)NO → C/C=N\O.CC=O: 32, -4
C=COC(C)NO → C=CNO.CC=O: 39, +10
C=NC(=S)C(C)O → CC=O.CN=C=S: 45, -1
CSSC(C)O → CC=O.CSS: 48, +17
C=CC(C)(Br)OCC → C/C=C(/C)Br.CC=O: 50, +5
C=CC(C)(Br)OCC → C/C=C(\C)Br.CC=O: 52, +7
C=CPC([SiH3])C(C)=O → C=C/P=C\[SiH3].CC=O: 65, +27
CCO[Si](C)(CCl)OC → CC=O.CO[SiH](C)CCl: 75, +49
C=CO/C(F)=C/C → CC#CF.CC=O: 76, +37
CC(C)[C@H]1O[C@@H]1C → C/C=C/C.CC=O: 82, +5
CCC[C@H](CCl)O[C@@H](C)N → CC=O.CCCC(N)CCl: 87, +11